Calculated reaction energies (gas phase, no zero-point energy; ±0.7 kcal/mol)

Start: C#C[SiH2]/C(N)=C(/O)CCC

| product | reaction energy (kcal/mol) | kind |
|---|---|---|
| C=C1[SiH2]C1(N)C(=O)CCC | 13.2 |  |
| C#C[SiH](N)/C=C(\O)CCC | -23.9 |  |
| CCC[C@]1(O)C=C2[SiH2][C@@]21N | 50.6 |  |
| CCC/C(O)=C1/NC=C[SiH2]1 | -20.8 |  |